Calculated reactions, lowest barriers found (electronic energies, gas phase; products apart; from a machine-learned potential, ±3 kJ/mol)

reaction, barrier, reaction energy (kJ/mol)
C[C@H]1OCC[C@@]1(C)CC=S -> C=CS.CC1=CCOC1C | 200 | 98
C[C@H]1OCC[C@@]1(C)CC=S -> C[C@H]1O[C@@H]2C[C@@]1(C)C[C@H]2S | 235 | -65
C[C@H]1OCC[C@@]1(C)CC=S -> C=C[C@@](C)(CC=S)[C@@H](C)O | 364 | 46